Calculated reactions, lowest barriers found (gas phase, electronic energies; reactants and products apart; closed-shell steps only)

reactant: C=O.[N-]=[N+]=N
product: [N-]=[N+]=NCO
barrier: 89 ± 1 kJ/mol
reaction energy: -69 ± 1 kJ/mol

reactant: C=O.[N-]=[N+]=N
product: C1NN=NO1
barrier: 93 ± 1 kJ/mol
reaction energy: 11 ± 2 kJ/mol

reactant: C=O.[N-]=[N+]=N
product: C1N=NNO1
barrier: 142 ± 1 kJ/mol
reaction energy: 59 ± 2 kJ/mol

reactant: C=O.[N-]=[N+]=N
product: CON=[N+]=[N-]
barrier: 227 ± 2 kJ/mol
reaction energy: 120 ± 2 kJ/mol

reactant: C=O.[N-]=[N+]=N
product: [N-]=[NH+]NC=O
barrier: 245 ± 2 kJ/mol
reaction energy: 11 ± 1 kJ/mol

reactant: C=O.[N-]=[N+]=N
product: N=NNC=O
barrier: 252 ± 2 kJ/mol
reaction energy: -98 ± 1 kJ/mol

reactant: CC1=C=C([SiH3])NCO1
product: C=[NH+]C([SiH3])=C=C(C)[O-]
barrier: 83 ± 2 kJ/mol
reaction energy: 52 ± 2 kJ/mol

reactant: CC1=C=C([SiH3])NCO1
product: C=O.CC#CC(=N)[SiH3]
barrier: 105 ± 2 kJ/mol
reaction energy: 11 ± 2 kJ/mol

reactant: CC1=C=C([SiH3])NCO1
product: CC#CC([SiH3])NC=O
barrier: 220 ± 2 kJ/mol
reaction energy: -148 ± 2 kJ/mol

reactant: C/N=C(C)/C(N)=N/C(C)C
product: C.C/C=N/C(=N)/C(C)=N/C
barrier: 274 ± 3 kJ/mol
reaction energy: 103 ± 3 kJ/mol

reactant: C/N=C(C)/C(N)=N/C(C)C
product: C=N/C(C)=C(\N)NC(C)C
barrier: 355 ± 3 kJ/mol
reaction energy: 44 ± 3 kJ/mol

reactant: CC#Cc1ccco1.CS
product: CC#C[C@@H]1C=C[C@@H](SC)O1
barrier: 172 ± 3 kJ/mol
reaction energy: 2 ± 3 kJ/mol

reactant: CC#Cc1ccco1.CS
product: CSC(C)=C=C1CC=CO1
barrier: 180 ± 3 kJ/mol
reaction energy: -6 ± 3 kJ/mol

reactant: CC#Cc1ccco1.CS
product: CC=C=C1OC=CC1SC
barrier: 182 ± 9 kJ/mol
reaction energy: -7 ± 3 kJ/mol

reactant: CC#Cc1ccco1.CS
product: C/C=C(/SC)c1ccco1
barrier: 184 ± 9 kJ/mol
reaction energy: -145 ± 3 kJ/mol

reactant: CC#Cc1ccco1.CS
product: CC#C[C@@H]1C=C[C@@H](CS)O1
barrier: 285 ± 3 kJ/mol
reaction energy: -1 ± 3 kJ/mol

reactant: CCC=O.Oc1ccccc1
product: CC[C@@H](O)[C@@H]1C=CC=CC1=O
barrier: 102 ± 2 kJ/mol
reaction energy: 9 ± 2 kJ/mol

reactant: CCC=O.Oc1ccccc1
product: CCC(O)Oc1ccccc1
barrier: 145 ± 2 kJ/mol
reaction energy: -49 ± 2 kJ/mol

reactant: CCC=O.Oc1ccccc1
product: CC[C@@H]1O[C@H]2C=C[C@@H]1C(O)=C2
barrier: 181 ± 2 kJ/mol
reaction energy: 92 ± 2 kJ/mol

reactant: CCC=O.Oc1ccccc1
product: C/C=C\OC1C=C(O)C=CC1
barrier: 225 ± 2 kJ/mol
reaction energy: 109 ± 2 kJ/mol

reactant: CCC=O.Oc1ccccc1
product: C/C=C\OC1C=CC=C(O)C1
barrier: 226 ± 2 kJ/mol
reaction energy: 108 ± 2 kJ/mol

reactant: CCC=O.Oc1ccccc1
product: CCC(=O)C1C=CCC=C1O
barrier: 242 ± 2 kJ/mol
reaction energy: 14 ± 2 kJ/mol

reactant: CCC=O.Oc1ccccc1
product: CCC(=O)C1C=CCC(O)=C1
barrier: 245 ± 2 kJ/mol
reaction energy: 22 ± 2 kJ/mol

reactant: CCC=O.Oc1ccccc1
product: CC.O=COc1ccccc1
barrier: 286 ± 2 kJ/mol
reaction energy: -25 ± 2 kJ/mol

reactant: CCC=O.Oc1ccccc1
product: C[C@@H](C=O)[C@@H]1C=CCC(O)=C1
barrier: 287 ± 2 kJ/mol
reaction energy: 49 ± 2 kJ/mol

reactant: CCC=O.Oc1ccccc1
product: O=CCCC1C=CCC(O)=C1
barrier: 350 ± 2 kJ/mol
reaction energy: 46 ± 2 kJ/mol

reactant: C[C@@H]1[C@H](N)CN1C
product: C/C=C\N.C=NC
barrier: 261 ± 9 kJ/mol
reaction energy: 53 ± 2 kJ/mol

reactant: C[C@@H]1[C@H](N)CN1C
product: C/C=N/C.C=CN
barrier: 262 ± 9 kJ/mol
reaction energy: 35 ± 2 kJ/mol

reactant: C[C@@H]1[C@H](N)CN1C
product: C=CC(N)CNC
barrier: 288 ± 2 kJ/mol
reaction energy: -11 ± 2 kJ/mol

reactant: C[C@@H]1[C@H](N)CN1C
product: CC1C=CN1C.N
barrier: 328 ± 2 kJ/mol
reaction energy: 86 ± 2 kJ/mol

reactant: C[C@@H]1[C@H](N)CN1C
product: CN1CCC1(C)N
barrier: 478 ± 3 kJ/mol
reaction energy: -23 ± 2 kJ/mol

reactant: C=[N+](C)[O-].O=CC1CCC1
product: CN1COC(C2CCC2)O1
barrier: 39 ± 3 kJ/mol
reaction energy: -79 ± 3 kJ/mol

reactant: C=[N+](C)[O-].O=CC1CCC1
product: CN(O)COC=C1CCC1
barrier: 138 ± 3 kJ/mol
reaction energy: -14 ± 3 kJ/mol

reactant: C=CCc1ccco1.P
product: C=CCC1(P)C=CCO1
barrier: 173 ± 3 kJ/mol
reaction energy: -9 ± 3 kJ/mol

reactant: C=CCc1ccco1.P
product: C=CC[C@@H]1C=C[C@@H](P)O1
barrier: 180 ± 3 kJ/mol
reaction energy: -9 ± 3 kJ/mol

reactant: C=CCc1ccco1.P
product: CC(P)Cc1ccco1
barrier: 193 ± 3 kJ/mol
reaction energy: -110 ± 3 kJ/mol

reactant: C=CCc1ccco1.P
product: C=CCC1=CC(P)CO1
barrier: 199 ± 9 kJ/mol
reaction energy: -29 ± 3 kJ/mol

reactant: C=CCc1ccco1.P
product: C=CC[C@@H]1OC=C[C@H]1P
barrier: 200 ± 9 kJ/mol
reaction energy: -24 ± 3 kJ/mol

reactant: C=CCc1ccco1.P
product: C=CCC1=CCC(P)O1
barrier: 223 ± 3 kJ/mol
reaction energy: -25 ± 3 kJ/mol